Easiest reactions found, calculated (electronic energies, gas phase; products apart; closed-shell steps only; from a machine-learned potential, ±3 kJ/mol)

{
  "reactant": "NN(C(=O)O)c1ccncc1",
  "reactions_kj_mol": [
    {
      "product": "NNc1ccncc1.O=C=O",
      "barrier": 176,
      "reaction_energy": -8,
      "type": "loss of carbon dioxide"
    }
  ]
}

{
  "reactant": "CON(CC(C)=O)C(=O)O",
  "reactions_kj_mol": [
    {
      "product": "CONCC(C)=O.O=C=O",
      "barrier": 163,
      "reaction_energy": -7,
      "type": "loss of carbon dioxide"
    },
    {
      "product": "CON1CC(C)(O)OC1=O",
      "barrier": 169,
      "reaction_energy": -10
    },
    {
      "product": "C=O.CC(=O)CN=C(O)O",
      "barrier": 217,
      "reaction_energy": -42,
      "type": "loss of formaldehyde"
    },
    {
      "product": "CC(=O)/C=N\\C(=O)O.CO",
      "barrier": 254,
      "reaction_energy": -44,
      "type": "loss of methanol"
    },
    {
      "product": "CC(=O)/C=N/C(=O)O.CO",
      "barrier": 256,
      "reaction_energy": -54,
      "type": "loss of methanol"
    },
    {
      "product": "CON1C=C(C)OC1(O)O",
      "barrier": 283,
      "reaction_energy": 87
    },
    {
      "product": "CC1(O)CON(C(=O)O)C1",
      "barrier": 348,
      "reaction_energy": -19
    }
  ]
}

{
  "reactant": "C/C=C(/N=C(/C)N)[C@H]1O[C@@H]1C",
  "reactions_kj_mol": [
    {
      "product": "CC/C(=N\\C(C)=N)[C@H]1O[C@@H]1C",
      "barrier": 141,
      "reaction_energy": 15,
      "type": "[1,5] hydrogen shift"
    }
  ]
}

{
  "reactant": "C=CCN(C(=O)O)P(C)C",
  "reactions_kj_mol": [
    {
      "product": "C=CCNP(C)C.O=C=O",
      "barrier": 175,
      "reaction_energy": 16,
      "type": "loss of carbon dioxide"
    },
    {
      "product": "CC1CN(P(C)C)C(=O)O1",
      "barrier": 242,
      "reaction_energy": -54
    },
    {
      "product": "C=CCO/C(O)=N\\P(C)C",
      "barrier": 256,
      "reaction_energy": 97,
      "type": "[3,3] sigmatropic shift"
    },
    {
      "product": "CP(C)N1CCCOC1=O",
      "barrier": 312,
      "reaction_energy": -24
    },
    {
      "product": "C=C/C=N/P(C)C.O=CO",
      "barrier": 409,
      "reaction_energy": 118,
      "type": "loss of formic acid"
    }
  ]
}